Isomers, calculated energies in kJ/mol (gas phase, no zero-point energy; best shapes found; from a machine-learned potential, ±4 kJ/mol)

isomer,energy
C=C(C)[C@@H]1C(=O)NC(=O)[C@@H]1OC(F)(F)F,0
C=C(C)C(=C=O)C(OC(F)(F)F)C(N)=O,107
C=C(C)C(=C=O)C(OC(F)(F)F)C(=N)O,165